Calculated reactions, lowest barriers found (gas phase, no zero-point energy; products apart)

CO[C@]1(F)C=N[C@@H]1C
  C/C=N/C=C(/F)OC   ΔE -5 ± 1 kcal/mol, barrier 38 ± 1 kcal/mol  (ring opening)
  C#N.C/C=C(/F)OC   ΔE 4 ± 1 kcal/mol, barrier 77 ± 2 kcal/mol  (retro-[2+2] cycloaddition)